Loss of acetaldehyde: 12 computed examples (gas phase, no zero-point energy; closed-shell steps only; ±0.03 eV)

(barrier; eV)
C=CO[C@](O)(Cl)[C@@H](O)CS>>CC=O.O=C(Cl)C(O)CS  1.42
C=CO[C@](C)(N)C[C@H](C)F>>CC(=N)CC(C)F.CC=O  1.45
C=COSCC>>CC=O.CC=S  1.53
C=CO[C@](C)(N)C[C@H](C)F>>C=C(N)CC(C)F.CC=O  1.58
C=N[Si@H](OC)[C@H](C)ON>>C=N[SiH](N)OC.CC=O  1.81
CC(Cl)OC(=O)C(=S)C(=O)Cl>>CC=O.O=C(Cl)C(=S)C(=O)Cl  1.92
C=CO[C@H](C)[C@]1(F)N=C1N>>C=CC1(F)N=C1N.CC=O  2.14
CCOC1(F)CNOC=N1>>CC=O.FC1=NCONC1  2.50
C=C1CNOC(C)S1>>C=C1SC1N.CC=O  3.05
C[C@H](Cl)OC[C@@](C)(Br)CO>>CC(Br)(CO)CCl.CC=O  3.42
BSCC[C@H]([SiH3])[C@H](C)O>>BSCCC[SiH3].CC=O  3.70
C[C@H](O)[C@@H](N)SS>>CC=O.NCSS  4.12